[1,2] shift of a group, calculated reaction energy and barrier (gas phase, electronic energies; closed-shell steps only; machine-learned potential, ±3 kJ/mol)

(reaction energy, barrier; kJ/mol)
O=C(CCC(=O)[N+](=O)[O-])OC(F)(F)F | O=NOC(=O)CCC(=O)OC(F)(F)F | -57 | 121
O=CCCC(=O)[N+](=O)[O-] | O=CCCC(=O)ON=O | -53 | 122
NC(=O)CCC(=O)[N+](=O)[O-] | NC(=O)CCC(=O)ON=O | -53 | 122
O=CC(=O)CCC(=O)[N+](=O)[O-] | O=CC(=O)CCC(=O)ON=O | -55 | 122
N#Cc1nc[nH]c1F | [C-]#[N+]c1nc[nH]c1F | +100 | 252
C/C(Cl)=C(/[O-])CC#N | [C-]#[N+]C/C([O-])=C(\C)Cl | +100 | 260